Isomers, calculated energies in kJ/mol (electronic energies, gas phase; best shapes found)

N/C=C/C=C/OC(F)(F)F < N=CC/C=C/OC(F)(F)F < N[C@@H]1C=C[C@H]1OC(F)(F)F
0, 19 ± 3, 52 ± 3

---

CC/C=C/C=O < O=CCC1CC1 < C=CC/C=C\O < O/C=C\C1CC1
0, 48 ± 1, 53 ± 1, 74 ± 1

---

CN(C)/C=C/C=C\N < CN(C)C/C=C\C=N < CN(C)[C@@H]1C=C[C@@H]1N
0, 25 ± 2, 79 ± 2

---

CON1CN/C(=C\SC)S1 < CON(S)CNC#CSC < CON(S)C/N=C\[C]SC
0, 156 ± 3, 242 ± 3

---

C[C@@H]1OC=CO[C@@]1(C)O < CC(=O)C(C)OCC=O < CC(=O)C(C)O/C=C\O
0, 23 ± 2, 51 ± 2

---

C=C/C=C(\CCC(C)=O)C(F)(F)F < CC/C=C(/C=C\C(C)=O)C(F)(F)F < CC1=CCC(C2CC2)(C(F)(F)F)O1 < CC(=O)C/C=C(\C1CC1)C(F)(F)F < C[C@@H]1C=C[C@@](C2CC2)(C(F)(F)F)O1
0, 26 ± 4, 28 ± 4, 47 ± 4, 49 ± 4

---

C/C=C/C(F)=C/[SiH3] ≈ C=C(C)/C(F)=C/[SiH3] < C=C/C=C(/F)C[SiH3] < F/C(=C\[SiH3])C1CC1
0, 0, 13 ± 2, 41 ± 2

---

NCC(=C=O)C(P)S < NCOC(S)=C=CP < NCOC#CC(P)S
0, 96 ± 2, 129 ± 2

---

C/C=N/CN(C)C(CC)CO < CCC1CON(CC)CN1C < C=C(CC)N(C)CN(O)CC < C/C=C/CON(CC)CNC
0, 98 ± 3, 124 ± 3, 166 ± 3

---

CP(C)C1CCC=C1OC(F)(F)F < CP(C)C(C(=O)C1CC1)C(F)(F)F < CP(C)/C=C(/OC(F)(F)F)C1CC1 < CP(C)#CC(OC(F)(F)F)C1CC1
0, 30 ± 4, 87 ± 4, 311 ± 4